Calculated reaction energies (electronic energies, gas phase; relative to separate molecules; ±3 kJ/mol)

[O-][N+](c1cccc[cH:1]1)=[O:2].[SiH4:3]>>[O-]/[N+](=C1\C=CC=C[CH2:1]1)[O:2][SiH3:3]
broken Si3–H4; formed C1–H4, O2–Si3
reaction energy -58 kJ/mol

[O-][N+](c1cccc[cH:1]1)=[O:2].[SiH4:3]>>[O-]/[N+](=C1\C=CC=C[CH:1]1[SiH3:3])[OH:2]
broken Si3–H4; formed C1–Si3, O2–H4
reaction energy +32 kJ/mol

O=[N+]([O-])c1c[cH:2]cc[cH:1]1.[SiH4:3]>>O=[N+]([O-])C1=C[CH:2]([SiH3:3])C=C[CH2:1]1
broken Si3–H4; formed C1–H4, C2–Si3
reaction energy +10 kJ/mol

O=[N+]([O-])[c:1]1cc[cH:2]cc1.[SiH4:3]>>O=[N+]([O-])[C:1]1([SiH3:3])C=C[CH2:2]C=C1
broken Si3–H4; formed C1–Si3, C2–H4
reaction energy +24 kJ/mol

O=[N+]([O-])c1c[cH:1]cc[cH:2]1.[SiH4:3]>>O=[N+]([O-])C1=C[CH2:1]C=C[CH:2]1[SiH3:3]
broken Si3–H4; formed C1–H4, C2–Si3
reaction energy +14 kJ/mol

O=[N+]([O-])[c:1]1cc[cH:2]cc1.[SiH4:3]>>O=[N+]([O-])[C@@H:1]1C=C[C@@H:2]([SiH3:3])C=C1
broken Si3–H4; formed C1–H4, C2–Si3
reaction energy +20 kJ/mol